Calculated reactions (gas phase, electronic energies; relative to separate molecules; ±0.6 kcal/mol)

NCC(O)C(O)=S
1. NCC(O)C(=O)S; activation energy 30 kcal/mol  ([1,3] hydrogen shift)
2. C=N.O/C=C(\O)S; activation energy 47 kcal/mol
3. O[C@@H]1CN[C@@]1(O)S; activation energy 74 kcal/mol

BCC1(F)CO1.NNC(=S)Cl
1. BCC1(F)CO1.[NH3+]/N=C(\[S-])Cl; activation energy 40 kcal/mol  (hydrogen shift, carried by another molecule)

C=NSN=C=NC(O)F
1. C=NSNC#N.O=CF; activation energy 33 kcal/mol
2. C=NSN(C#N)C(O)F; activation energy 36 kcal/mol  ([1,3] shift of a group)
3. C=NS/N=C(F)/N=C/O; activation energy 37 kcal/mol  ([1,3] shift of a group)
4. C=NSN=C=NC=O.F; activation energy 43 kcal/mol  (loss of hydrogen fluoride)
5. C=NSN=C=N.O=CF; activation energy 50 kcal/mol
6. C=NS/N=C(O)/N=C/F; activation energy 53 kcal/mol  ([1,3] shift of a group)

C[C@@H]1C[C@H](S)O[C@H](CCl)O1
1. C[C@H](CC=S)O[C@H](O)CCl; activation energy 44 kcal/mol
2. CC(C)OC(CCl)OC=S; activation energy 82 kcal/mol

CNC(C)(N=O)SC=S
1. CN/C(C)=N/OSC=S; activation energy 16 kcal/mol  ([3,3] sigmatropic shift)
2. CN/C(C)=N/O.S=C=S; activation energy 18 kcal/mol
3. C/N=C(\C)N=O.S=CS; activation energy 18 kcal/mol
4. CN[C@@]1(C)S[C@H]([S-])[N+]1=O; activation energy 28 kcal/mol  (ring closure (ring of 4))
5. C=C(N=O)NC.S=CS; activation energy 29 kcal/mol

C[C@@]12SCN=C1O[C@@H]2O
1. C/C(=C/O)SCN=C=O; activation energy 16 kcal/mol
2. CC1=C(OC=O)NCS1; activation energy 37 kcal/mol